[1,3] hydrogen shift, calculated barrier (electronic energies, gas phase; closed-shell steps only)

barrier in kcal/mol
[BH3-]O/C(CC(C)C)=[O+]\C>>BOC(CC(C)C)OC  16.3 ± 0.6
C=CC(C)/N=C/O>>C=CC(C)NC=O  35.5 ± 0.5
CC([NH3+])c1ccc(N)cc1>>CC(N)C1C=CC(=[NH2+])C=C1  40.5 ± 0.7
CCC1(CC)SPNC1=S>>CCC1(CC)SPN=C1S  41.2 ± 0.7
CS(=O)CCl>>[CH2-][S+](O)CCl  51.1 ± 0.3
N#CN1CC1N=S>>N#CN1C/C1=N\S  56.1 ± 2.1
CC(N)(O)/C=C/C=O>>CC([NH3+])(O)/[C-]=C/C=O  65.5 ± 0.6
CC[C@H]1OCCC(=S)[C@H]1C>>CCC1OCCC(S)=C1C  66.0 ± 0.7
C=C(N)C=C(C)C>>[CH-]=C([NH3+])C=C(C)C  73.8 ± 0.5
CC([NH3+])C=O>>C/C([NH3+])=C\O  74.2 ± 0.4
CO[Si](C)(Cl)/N=C(/C)N>>C=C([NH3+])[N-][Si](C)(Cl)OC  78.9 ± 0.6
C[C@H](F)[C@H](O)C(=O)F>>CC(F)/C(O)=C(\O)F  79.7 ± 0.6
CN[C@H](C)[C@H](F)C(=O)Cl>>CNC(C)/C(F)=C(\O)Cl  80.0 ± 0.6
O=C1OC(CCCl)=CC1Br>>Oc1oc(CCCl)cc1Br  82.1 ± 0.7
C=C1C(=O)[C@H](O)N2C[C@H]12>>C=C1C(O)=C(O)N2CC12  82.6 ± 0.7